Calculated reactions (gas phase, electronic energies; relative to separate molecules; closed-shell steps only)

C[NH:1]/N=[C:2]1\C=NCC(Cl)=C1F → C/[N:1]=N/[CH:2]1C=NCC(Cl)=C1F ([1,3] hydrogen shift): broken N1-H3; formed C2-H3; barrier 60.7 ± 0.8 kcal/mol

CN/N=C1\C=N[CH2:1][C:2](Cl)=C1F → CN[N-]C1=C(F)[CH:2](Cl)[CH:1]=[N+]=C1 ([1,2] hydrogen shift): broken C1-H3; formed C2-H3; barrier 63.6 ± 0.8 kcal/mol

C[NH:1]/N=C1\C=[N:2]CC(Cl)=C1F → C/[N:1]=N/C1=C[NH:2]CC(Cl)=C1F ([1,5] hydrogen shift): broken N1-H3; formed N2-H3; barrier 81.6 ± 0.8 kcal/mol

CN/N=C1\C=N[CH2:1][C:2]([Cl:3])=C1F → C/[NH+]=N/c1cn[cH:1][cH:2]c1F.[Cl-:3] (loss of chloride): broken C1-H4, C2-Cl3; formed C2-H4; barrier 95.5 ± 2.2 kcal/mol

CCSC([NH2:1])=[S:2].CN1N(O)N(CF)[C:3]1=[O:4] → CCSC(=[NH:1])[S:2][C:3]1([OH:4])N(C)N(O)N1CF (addition): broken N1-H5; formed S2-C3, H5-O4; barrier 24.4 ± 1.1 kcal/mol

C=C1[C@H](F)C[O:1][C@:2]1(C=N)[SH:3] → C=C(C(F)C[OH:1])[C:2](C=N)=[S:3] (rearrangement): broken O1-C2, S3-H4; formed O1-H4; barrier 38.3 ± 0.7 kcal/mol

N=C[C@]1([SH:3])OC[C@@H](F)[C:2]1=[CH2:1] → N=C[C@]12OC[C@@H](F)[C@@:2]1([CH3:1])[S:3]2 (rearrangement): broken S3-H4; formed C1-H4, C2-S3; barrier 52.1 ± 0.7 kcal/mol

C=C1[C@H](F)[CH2:1][O:2][C@@:3]1(S)C=[NH:4] → C=C(C(F)[CH:1]=[O:2])/[C:3](S)=C\[NH2:4] (rearrangement): broken C1-H5, O2-C3; formed N4-H5; barrier 53.2 ± 2.2 kcal/mol

C=[C:1]1[C@H](F)CO[C@:2]1(C=N)[SH:3] → C=[CH:1]C(F)CO[C:2](C=N)=[S:3] (rearrangement): broken C1-C2, S3-H4; formed C1-H4; barrier 58.7 ± 2.1 kcal/mol

C=C1[C@](S)(C=N)O[CH2:3][C@H:1]1[F:2] → C=C1C(S)(C=N)O[CH:3]=[CH:1]1.[FH:2] (loss of hydrogen fluoride): broken C1-F2, C3-H4; formed F2-H4; barrier 59.8 ± 0.7 kcal/mol

N=C[C@@:4]1(S)C(=[CH2:1])[C@H](F)[CH2:2][O:3]1 → N=C/[C:4](S)=C(\C(F)[CH:2]=[O:3])[CH3:1] (rearrangement): broken C2-H5, O3-C4; formed C1-H5; barrier 71.5 ± 0.8 kcal/mol

CN[C@:1]([C@H](C)F)([NH2:2])[SH:3] → CN[C:1](C(C)F)=[NH:2].[SH2:3] (loss of hydrogen sulfide): broken C1-S3, N2-H4; formed S3-H4; barrier 25.1 ± 0.6 kcal/mol

C[C@H](F)[C@](N)([NH:1]C)[SH:2] → C[C@H](F)[C@](N)([NH2+:1]C)[S-:2] ([1,3] hydrogen shift): broken S2-H3; formed N1-H3; barrier 27.4 ± 0.6 kcal/mol

CN[C@:1]([C@H](C)F)([NH2:2])[SH:3] → CN[C:1](C(C)F)=[S:3].[NH3:2] (loss of ammonia): broken C1-N2, S3-H4; formed N2-H4; barrier 37.7 ± 0.6 kcal/mol

CN[C@](N)(S)[C@H:1]([CH3:2])[F:3] → CNC(N)(S)[CH:1]=[CH2:2].[FH:3] (loss of hydrogen fluoride): broken C1-F3, C2-H4; formed F3-H4; barrier 65.2 ± 0.6 kcal/mol

C[NH:1][C@](N)(S)[C@H:2](C)F → C[NH2+:1]C(N)(S)[C-:2](C)F ([1,3] hydrogen shift): broken C2-H3; formed N1-H3; barrier 71.2 ± 0.6 kcal/mol

C[C@:1]1(CCO)C[C@@H:2]1[SH:3] → C[CH:1](CCO)C[CH:2]=[S:3] (rearrangement): broken C1-C2, S3-H4; formed C1-H4; barrier 56.4 ± 0.6 kcal/mol

C[C@]1(CCO)[CH2:1][C@@H:2]1[SH:3] → CC(CCO)([CH3:1])[CH:2]=[S:3] (rearrangement): broken C1-C2, S3-H4; formed C1-H4; barrier 57.5 ± 0.6 kcal/mol

C[C@]1([CH2:1][CH2:2][OH:3])C[C@@H]1S → C[C@]1([CH:1]=[CH2:2])C[C@@H]1S.[OH2:3] (loss of water): broken C1-H4, C2-O3; formed O3-H4; barrier 71.2 ± 0.6 kcal/mol

C[C@]1([CH2:1][CH2:2][OH:3])C[C@@H]1S → CC1([CH3:1])CC1S.[CH2:2]=[O:3] (loss of formaldehyde): broken C1-C2, O3-H4; formed C1-H4; barrier 93.5 ± 0.6 kcal/mol

CO[C@:1]1([OH:2])[C@@H](C)[N:3]1N → CO[C:1](C(C)[NH:3]N)=[O:2] (rearrangement): broken C1-N3, O2-H4; formed N3-H4; barrier 36.5 ± 0.6 kcal/mol

C[C@H]1N(N)[C@@:2]1([O:1]C)[OH:3] → CC1N(N)[C:2]1=[O:3].C[OH:1] (loss of methanol): broken O1-C2, O3-H4; formed O1-H4; barrier 44.8 ± 0.6 kcal/mol

CO[C@]1(O)[C@@H:1]([CH3:2])[N:3]1N → COC(O)([CH:1]=[CH2:2])[NH:3]N (rearrangement): broken C1-N3, C2-H4; formed N3-H4; barrier 57.7 ± 0.6 kcal/mol

CO[C@@]1(O)N([NH2:2])[C@@H:1]1C → COC1(O)N([NH3+:2])[C-:1]1C ([1,3] hydrogen shift): broken C1-H3; formed N2-H3; barrier 62.2 ± 0.6 kcal/mol

CO[C@@]1(O)[C@H:1](C)[N:2]1[NH2:3] → COC(O)([CH2:1]C)[N:2]=[NH:3] (rearrangement): broken C1-N2, N3-H4; formed C1-H4; barrier 68.9 ± 2.1 kcal/mol

O=C1C[C@H:1]2[CH2:2][O:3][C@@:4]12F → O=C(C[CH:1]=[CH2:2])[C:4](F)=[O:3] (rearrangement): broken C1-C4, C2-O3; barrier 30.2 ± 2.1 kcal/mol

O=[C:1]1[CH2:2][C@H:3]2CO[C@@:4]12F → O=[C:1]=[C:4](F)OC[CH:3]=[CH2:2] (rearrangement): broken C1-C2, C3-C4; barrier 35.2 ± 0.6 kcal/mol

O=C1C[C@H:1]2[CH2:2][O:3][C@@:4]12F → O=C1C[CH:1]=[C:4]1F.[CH2:2]=[O:3] (retro-[2+2] cycloaddition): broken C1-C2, O3-C4; barrier 61.5 ± 2.1 kcal/mol

O=C1[CH2:1][C@H]2C[O:2][C@@:3]12F → O=C1[C@@H:1]2[C@@H](C[OH:2])[C@@:3]12F (rearrangement): broken C1-H4, O2-C3; formed C1-C3, O2-H4; barrier 66.1 ± 0.6 kcal/mol

O=[C:1]1[CH2:2][C@H]2C[O:3][C@:4]21F → O=[C:1]1[O:3]C[C@@H]2[CH2:2][C@@:4]21F (rearrangement): broken C1-C2, O3-C4; formed C1-O3, C2-C4; barrier 68.0 ± 0.6 kcal/mol

F[C@@]12OC[C@@H]1[CH2:2]C2=[O:1] → F[C@@]12OC[C@@H]1[CH:2]=C2[OH:1] (rearrangement): broken C2-H3; formed O1-H3; barrier 81.2 ± 0.6 kcal/mol

C[C@:1]1(Cl)[N:2]=[N:3][C:4]2=N[C@H:5]12 → C/[C:1](Cl)=[CH:5]\[N+]#[C-:4].[N:2]#[N:3] (loss of nitrogen): broken C1-N2, N3-C4, C4-C5; barrier 2.8 ± 0.6 kcal/mol

C[C@:1]1(Cl)N=NC2=N[C@@H:2]21 → C/[C:1](Cl)=N\N=C1N=[CH:2]\1 (ring opening): broken C1-C2; barrier 55.3 ± 0.8 kcal/mol

Cl[C@@:2]1([CH3:1])N=NC2=[N:3][C@@H:4]21 → Cl[C:2]1=[CH:4]/C(=[N:3]/[CH3:1])N=N1 (rearrangement): broken C1-C2, N3-C4; formed C1-N3; barrier 63.1 ± 0.7 kcal/mol